Calculated relative energies of isomers, kJ/mol (gas phase, electronic energies; best shapes found; from a machine-learned potential, ±2 kJ/mol)

isomer,energy
O=C1N[C@H]2CC[C@@H]1CC2,0
NC(=O)C1CC=CCC1,37
N=C(O)C1CC=CCC1,85
N[C@@H]1O[C@H]2C=CC[C@@H]1C2,122
N[C@@]1(O)[C@@H]2C=C[C@H]1CC2,129
N[C@@H]1O[C@H]2C=C[C@@H]1CC2,137
C=CC1CCC=C(N)O1,169
N[C@@]1(O)[C@@H]2CC=C[C@H]1C2,176
C=C/C=C\C/C=C(/N)O,210

---

isomer,energy
C=C(OC)C(=O)C1=NC1,0
CN1C/C1=C1\OCC1=O,34
COC1=C(C2=NC2)OC1,105
CN=C=C1OC=C1OC,126
COC1=CO/C1=C1\CN1,157

---

isomer,energy
C#CCC/N=C(/S)Br,0
C#CCC/N=C(\S)Br,13
C=C=CC(S)(Br)N=C,35
C#C[C@@H]1N(C)[C@@]1(S)Br,108
C=C=CC([S-])(Br)[NH+]=C,122

---

isomer,energy
C[C@@H]1CB(N)O[C@@H]1C,0
CC1CCOB(N)C1,2
CCC1CCOB1N,22
C/C=C/B(N)OCC,73
CCOB1NC1CC,242

---

isomer,energy
CC1(CO)OC(=S)NC1=N,0
CC(C#N)(CO)NC(=O)S,17
CC1(CO)OC(S)=NC1=N,33
CC1(CO)OC(=N)SC1=N,51
CC(C#N)(CO)OC(N)=S,54
CC(C#N)(CO)OC(=N)S,93

---

isomer,energy
CCC1CCB1N,0
CCC12CC[BH-]1[NH2+]2,153
CC[BH-]1[NH+]=C1CC,168
BCCC(=N)CC,177
C=[BH-][NH2+]C(=C)CC,202

---

isomer,energy
C[C@@H]1C=CCC[C@@H]1CC=O,0
C[C@@H]1C[C@H]2CC[C@@H]1[C@@H]1O[C@H]21,31
C[C@@H]1C=CCC[C@@H]1[C@H]1CO1,90
C=CC[C@@H](C)C(=C)[C@H]1CO1,184

---

isomer,energy
C/N=C(/C)C(S)C=O,0
C/N=C(\C)C1(S)CO1,81
CC1=C(S)CON1C,126

---

isomer,energy
CC1(C)C[C@@H]2CCC[C@H]1C2,0
CC(C)(C)C1C=CCCC1,51
CC/C=C\C=C\C(C)(C)C,114
C=C/C=C(\CC)C(C)(C)C,121
C=CC(/C=C\C)C(C)(C)C,139

---

isomer,energy
NC(=O)[C@H]1[C@@H]2CCC[C@H]1OC2,0
NC(=O)[C@@H]1C[C@H]2CC[C@@H]1CO2,9
NC(=O)[C@@H]1C=CCC[C@@H]1CO,14
N=C1O[C@@H]2CC[C@H](CO)[C@H]1C2,38